Isomers, calculated energies in kcal/mol (gas phase, electronic energies; best shapes found; from a machine-learned potential)

| isomer | energy |
|---|---|
| C=C1NC(=C)C(F)=NO1 | 0 |
| C=c1[nH]c(=C)[n+]([O-])c1F | 4 ± 1 |
| C=C1NC(=C)C1(F)N=O | 34 ± 1 |
| C=C1N2C[C@@H]2[C@@]1(F)N=O | 50 ± 1 |
| C=C1[N-]C(=C)C1(F)[NH+]=O | 58 ± 2 |

| isomer | energy |
|---|---|
| CCC[SiH2]/C(C)=C\N | 0 |
| CCC[SiH2]C(C)C=N | 0 |
| C=C(CN)[SiH2]CCC | 7 ± 1 |
| C[C@H](N)[C@@H]1[SiH2]C[C@@H]1C | 8 ± 1 |
| CCC[SiH2][C@@H]1C[C@@H]1N | 11 ± 1 |
| CCC/[SiH]=C/C(C)N | 24 ± 1 |

| isomer | energy |
|---|---|
| CC1NCCC1=O | 0 |
| CC1=NCCCO1 | 1 ± 1 |
| CC1=NCCC1O | 4 ± 1 |
| CC1(O)C=CCN1 | 8 ± 1 |
| C=C1NCCC1O | 10 ± 1 |
| CC1=C(O)CCN1 | 11 ± 1 |
| C[C@@]12NCC[C@@H]1O2 | 17 ± 1 |
| CC(=O)C1CCN1 | 20 ± 1 |

| isomer | energy |
|---|---|
| C/C=C(C=O)\C=C/Cl | 0 |
| C=C/C(C=O)=C\CCl | 3 ± 1 |
| C=CC(/C=C\Cl)=C/O | 8 ± 1 |
| C[C@@H]1C(C=O)=C[C@H]1Cl | 9 ± 1 |
| C[C@@H]1C(=C=CCl)[C@@H]1O | 46 ± 1 |